Easiest reactions found, calculated (gas phase, no zero-point energy; reactants and products apart; closed-shell steps only)

reactant: SCC1CC1
product: CCC1CS1
barrier: 59.6 ± 0.4 kcal/mol
reaction energy: -11.0 ± 0.3 kcal/mol

reactant: SCC1CC1
product: C/C=C/CS
barrier: 70.2 ± 2.0 kcal/mol
reaction energy: -7.9 ± 0.3 kcal/mol

reactant: SCC1CC1
product: C=C(C)CS
barrier: 71.3 ± 2.0 kcal/mol
reaction energy: -8.8 ± 0.4 kcal/mol

reactant: SCC1CC1
product: SC1CCC1
barrier: 72.8 ± 2.0 kcal/mol
reaction energy: -2.8 ± 0.3 kcal/mol

reactant: SCC1CC1
product: C1CC1.C=S
barrier: 81.4 ± 0.4 kcal/mol
reaction energy: +28.5 ± 0.3 kcal/mol

---

reactant: BC.SCc1ccc(Cl)cc1
product: CB[C@@H]1C=C(Cl)C=C[C@H]1CS
barrier: 17.9 ± 0.8 kcal/mol
reaction energy: +0.4 ± 0.8 kcal/mol

reactant: BC.SCc1ccc(Cl)cc1
product: CBC1(CS)C=CC(Cl)=CC1
barrier: 19.6 ± 0.8 kcal/mol
reaction energy: +0.8 ± 0.8 kcal/mol

reactant: BC.SCc1ccc(Cl)cc1
product: CB[C@@H]1C=C(CS)C=C[C@H]1Cl
barrier: 20.1 ± 0.8 kcal/mol
reaction energy: -4.1 ± 0.8 kcal/mol

reactant: BC.SCc1ccc(Cl)cc1
product: CBC1C=C(Cl)CC=C1CS
barrier: 40.5 ± 0.8 kcal/mol
reaction energy: -2.6 ± 0.8 kcal/mol

reactant: BC.SCc1ccc(Cl)cc1
product: CBC1C=C(CS)CC=C1Cl
barrier: 40.8 ± 0.8 kcal/mol
reaction energy: -3.6 ± 0.8 kcal/mol

reactant: BC.SCc1ccc(Cl)cc1
product: BC[C@]1(CS)C=C[C@@H](Cl)C=C1
barrier: 65.8 ± 0.9 kcal/mol
reaction energy: +12.6 ± 0.8 kcal/mol